Isomers by computed energy, kcal/mol (electronic energies, gas phase; best shapes found)

C/N=C/C(C)OC  0.0
CN/C=C(\C)OC  4.4 ± 0.5
CN[C@@H]1CO[C@H]1C  6.0 ± 0.5

---

CC(=O)OC=O  0.0
CC(=O)C1OO1  87.3 ± 0.2
CC(O)=C1OO1  111.0 ± 0.3
CC(=O)/C=[O+]\[O-]  112.9 ± 0.3

---

CCC(C)POC=O  0.0
C[C@@H]1[C@H](C)PO[C@@H]1O  0.8 ± 0.6
C[C@H](PO)[C@@H](C)C=O  8.8 ± 0.6

---

C[C@@H]1C(=O)C[C@]1(F)C#N  0.0
CC(=C=O)C(C)(F)C#N  0.5 ± 0.6
CC(F)(C#N)C1=C(O)C1  41.8 ± 0.6

---

BS[C@H](C=C)[C@@](C)(F)/C=N/C  0.0
BS[C@@H]1[C@@H](C)[C@H](N=C)[C@]1(C)F  0.4 ± 0.8
BS[C@@H](C(=C)F)[C@@H](C)/C=N/C  0.7 ± 0.8
BSC[C@@H](C)[C@H](N=C)C(=C)F  1.6 ± 0.8

---

C=NC(N)=O  0.0
C=NC(=N)O  15.2 ± 0.3
C=[NH+]C(=N)[O-]  29.7 ± 0.4
CNN=C=O  33.3 ± 0.3
CN1NC1=O  51.3 ± 0.3
CN1OC1=N  67.9 ± 0.3
C/N=C1/NO1  74.0 ± 0.3

---

C=C=C(OC)P(=N)(O)CC  0.0
C=C=C(OC)P(CC)NO  53.8 ± 0.7
C=C/C(OC)=P(/CC)=[NH+]/[O-]  66.8 ± 2.1
C=C/C(OC)=P(/CC)=N/O  70.2 ± 0.7

---

C[C@@H]1P[C@@]1(S)NC(N)=O  0.0
C[C@@H]1OC(N)=N[C@@]1(P)S  8.1 ± 0.6
C=CC(P)(S)NC(N)=O  9.2 ± 0.6
C[C@@H]1OC(=N)N[C@@]1(P)S  11.1 ± 0.6
C=CC(P)(S)/N=C(\N)O  20.4 ± 0.6
C=CC(P)(S)NC(=N)O  25.6 ± 0.6
C=CC(P)([SH2+])/N=C(/N)[O-]  70.8 ± 0.7

---

CC1=CC(O)/C(=N/O)C1  0.0
C=C(C)C/C(C=O)=N\O  8.0 ± 0.6
C[C@@H]1C/C(=N\O)[C@H]2O[C@@H]12  12.3 ± 0.6
CC1=C[C@@H](O)[C@@H](N=O)C1  18.3 ± 0.6
C=C1C[C@@]2(NO)[C@H](O)[C@@H]12  49.4 ± 0.6

---

CC(=O)/C=C(/[O-])CP(C)C  0.0
C=C([O-])CC(=O)CP(C)C  19.2 ± 0.7
C=C(O)/C=C(/[O-])CP(C)C  26.8 ± 0.7
[CH2-]P(C)CC(=O)CC(C)=O  36.9 ± 0.7
CC(O)=C=C([O-])CP(C)C  43.5 ± 0.7